Computed reactions, easiest found (gas phase, no zero-point energy; closed-shell steps only; from a machine-learned potential, ±3 kJ/mol)

From CO[C@@]1(C)CCO[C@@H]1N

| product | barrier (kJ/mol) | reaction energy (kJ/mol) | kind |
|---|---|---|---|
| COC(C)(C=N)CCO | 247 | +38 |  |
| COC(C)CCOC=N | 416 | +25 |  |